Computed reactions and their energies (electronic energies, gas phase; products apart; from a machine-learned potential, ±2 kJ/mol)

Reactions of CC(=O)C(=O)CON
  C=O.CC(N)=O.[C-]#[O+]   reaction energy -143 kJ/mol
  CC(=O)C(=O)C=O.N   reaction energy -98 kJ/mol
  CC(=O)/C(O)=C/ON   reaction energy 1 kJ/mol
  CC1(O)NOCC1=O   reaction energy -19 kJ/mol
  C=C(O)C(=O)CON   reaction energy 31 kJ/mol